Calculated relative energies of isomers, kcal/mol (electronic energies, gas phase; best shapes found; machine-learned potential, ±0.6 kcal/mol)

isomer,energy
CC(=O)CPCl,0.0
O=CCCPCl,6.5
C=CCOPCl,9.7
OCC1CP1Cl,13.0
OC/C=C/PCl,19.6
OC/C=C\PCl,21.1
ClPCC1CO1,29.2

---

isomer,energy
FC(F)CPc1ccco1,0.0
FC1(F)CPC12C=CCO2,16.1
FC(F)CP1[C@H]2C=CO[C@H]21,17.4
FC(F)[C@H]1P[C@]12C=CCO2,22.3

---

isomer,energy
COC(C)(N)C(C)=O,0.0
COC(C)(N)CC=O,6.2
C[C@]1(N)OC[C@@H]1CO,13.3
CO[C@](C)(N)[C@H]1CO1,28.0
CO[C@]1(C)N[C@@H]1CO,28.2

---

isomer,energy
CC(=S)/C=C/C1=CNC1,0.0
C=C(C=N)C=C=C(C)S,3.1
CC#C/C=C1/CNC1S,18.9
CC(S)=C=CC1=CNC1,21.4
CC1=C(C=C2CNC2)S1,31.6
C[C@H](S)C1=C[C@]12C=NC2,36.0

---

isomer,energy
C=C1CNCC(F)C1=C,0.0
C=C(C)C(=C)C(F)C=N,9.1
FC1CNCC2=C1CC2,10.2
C=C1[C@H](F)CN2C[C@@]12C,11.4
C=C1CN[C@H]2[C@@H](F)[C@@]12C,13.6
C=CC(=C)C(F)CN=C,16.2

---

isomer,energy
CCC1(F)C=C(C)CO1,0.0
C/C=C(F)/C=C(/C)CO,19.9
C=C(/C=C(\F)CC)CO,20.1
C/C=C(F)\C=C(\C)CO,21.0

---

isomer,energy
CC1CCC=C=NC1,0.0
C=NC#CCCCC,13.8
CCCC=C=C=NC,16.0
C=N[C][C@H]1C[C@@H]1CC,28.0

---

isomer,energy
C#C[C@H](O)[C@]1(F)C/C1=C\N,0.0
C=C1O[C@@H]1[C@]1(F)C/C1=C\N,2.2
C#C[C@@H]1O[C@@]2(CN)C[C@@]12F,9.1
NC(C=C=CO)C1=C(F)C1,22.8

---

isomer,energy
C[C@H]1SCC[C@]1(C)N,0.0
C=CC(C)(N)CCS,21.8
C[C@H]1C[C@]1(N)CCS,27.0
C[C@H]1N[C@]1(C)CCS,29.4
C=[C-]C(C)([NH3+])CCS,87.9

---

isomer,energy
CCC(C(C)=O)C(F)=S,0.0
CC/C=C(/F)SC(C)=O,3.4
C/C=C\[C@]1(F)S[C@]1(C)O,15.3
C=C(O)S/C(F)=C\CC,21.7